Isomers, calculated energies in eV (electronic energies, gas phase; best shapes found; ±0.03 eV)

CC1CCC(Cl)=NOC1 < CC1=CCC(Cl)NOC1 < C=C1CCC(Cl)NOC1 < C=C(C)CCC(Cl)N=O
0.00, 0.25, 0.53, 0.84

C[C@@H](CC(N)=O)[C@H](C)O < C[C@@H](CC(=N)O)[C@H](C)O < C[C@H]1C[C@](N)(O)C[C@@H]1O < C[C@H](C=O)C[C@](C)(N)O
0.00, 0.57, 0.59, 0.80

O=NOC1CCCC1 < O=N[C@H]1CC[C@H]1CO < C=CCCCON=O < O=NOCC1CCC1
0.00, 0.66, 0.78, 0.92

NSc1[nH+]noc1[O-] < N=NOC(=C=O)SN < N[S+]=C=C([O-])NN=O < N=NOC([O-])=C=[S+]N
0.00, 1.32, 1.79, 1.91

CCC1=NPC(C)CC1=O < CC[C@H]1N=P[C@@H](C)CC1=O < CCC1=C([O-])CC(C)P=[NH+]1 < CCC1=C(O)CC(C)P=N1 < CCC12N=P13C(C)CC23O < CCC1=[N+]=P[C@H](C)C[C@@H]1[O-]
0.00, 0.29, 0.33, 0.40, 0.99, 2.39

C=NC(CO)CCO < CN1OCCC1CO < C[NH+]1OCCC1[CH-]O
0.00, 1.00, 3.91